Loss of ethane, calculated barrier (gas phase, electronic energies; closed-shell steps only; from a machine-learned potential)

barrier in kJ/mol
CCC(O)/C(OC)=C(/C)O → CC.CO/C(=C/O)C(C)=O: 281 ± 2
CCC(C)/C(Cl)=C(\C)CO → C=C(CO)/C(Cl)=C/C.CC: 317 ± 9
C/C=C(\C)N(C)C(O)CC → C/C=C(\C)N(C)C=O.CC: 322 ± 3
C[BH-](C)[O+](C)COC(F)(F)F → CBOCOC(F)(F)F.CC: 323 ± 3
CCC(S)=C=C(O)CO → CC.OCC(O)=C=C=S: 332 ± 3
CCC(C)(S)POCBr → CC.CC(=S)POCBr: 339 ± 3
CC[C@H](O)[C@@](C)(N)S → CC.CC(N)(S)C=O: 382 ± 2
CC[C@H](O)[C@@](N)(F)[C@H]1N[C@@H]1N → CC.N[C@H]1N[C@@H]1[C@](N)(F)C=O: 395 ± 3
C=NC(C)(N)/C(C)=C(\O)CC → C=NC(C)(N)C(C)=C=O.CC: 398 ± 3
C=C/C(Cl)=C(/O)CC → C=CC(Cl)=C=O.CC: 401 ± 2
CC/C=C(\N=N)C(C)(N)CC → CC.CC/C=C(\N=N)C(C)=N: 444 ± 3
CCC1(C)OCCO1 → C=C1OCCO1.CC: 456 ± 1